Calculated reactions, lowest barriers found (gas phase, no zero-point energy; reactants and products apart; closed-shell steps only; from a machine-learned potential)

# O=CCC(=S)C=O
- O=C/C=C1/SC1O: activation energy 40.7 ± 0.5 kcal/mol, ΔE 10.6 ± 0.5 kcal/mol
- C1[C-]2C3OC1O[S+]23: activation energy 48.3 ± 0.5 kcal/mol, ΔE 46.9 ± 0.6 kcal/mol
- O=C=C1CC(O)S1: activation energy 57.4 ± 0.5 kcal/mol, ΔE 12.9 ± 0.5 kcal/mol
- O=CC(=S)/C=C/O: activation energy 57.6 ± 0.5 kcal/mol, ΔE 0.1 ± 0.5 kcal/mol  ([1,3] hydrogen shift)
- O=C/C=C(/S)C=O: activation energy 59.2 ± 0.5 kcal/mol, ΔE -1.9 ± 0.5 kcal/mol  ([1,3] hydrogen shift)
- O=CC[C]S.[C-]#[O+]: activation energy 63.8 ± 0.5 kcal/mol, ΔE 48.1 ± 0.5 kcal/mol  (loss of carbon monoxide)

# B/C=C(/N)[SiH3].N#CCl
- B/N=C(Cl)/C=C(/N)[SiH3]: activation energy 18.1 ± 0.6 kcal/mol, ΔE -40.2 ± 0.6 kcal/mol
- N#CC([BH2-]Cl)C(=[NH2+])[SiH3]: activation energy 22.2 ± 0.6 kcal/mol, ΔE -44.5 ± 0.6 kcal/mol
- B/C=C(/N)[SiH2]/N=C/Cl: activation energy 41.5 ± 0.6 kcal/mol, ΔE -37.6 ± 0.6 kcal/mol  (addition)
- B/C=C(\[SiH3])NC(=N)Cl: activation energy 53.5 ± 0.6 kcal/mol, ΔE -20.8 ± 0.6 kcal/mol  (addition)

# CC1C=CN1C.OSc1cc(=S)oo1
- C[C@@H]1C[C@@H](OSc2cc(=S)oo2)N1C: activation energy 0.6 ± 1.0 kcal/mol, ΔE -29.0 ± 1.0 kcal/mol  (addition)

# CC(=O)C(C)(C)N(C)C
- C=C(C)C(C)=O.CNC: activation energy 65.3 ± 0.6 kcal/mol, ΔE 17.1 ± 0.6 kcal/mol  (loss of dimethylamine)
- C=C(C)N(C)C.CC=O: activation energy 89.4 ± 0.7 kcal/mol, ΔE 23.6 ± 0.6 kcal/mol  (loss of acetaldehyde)

# CC(Br)C(O)O.CC1(C)OC1=S
- C[C@@H](Br)[C@@H](O)OC(C)(C)C(=O)S: activation energy 7.3 ± 0.9 kcal/mol, ΔE -34.7 ± 0.8 kcal/mol
- C[C@@H](Br)[C@H](O)OC(=S)C(C)(C)O: activation energy 38.3 ± 0.8 kcal/mol, ΔE -33.7 ± 0.8 kcal/mol